Calculated reactions, lowest barriers found (gas phase, no zero-point energy; products apart)

Reactions of O=C(O)C1C=CCC=C1
1. C1=CCCC=C1.O=C=O; barrier 45.7 ± 0.4 kcal/mol, ΔE = -5.6 ± 0.4 kcal/mol
2. O=CO.c1ccccc1; barrier 53.0 ± 0.4 kcal/mol, ΔE = -7.8 ± 0.4 kcal/mol
3. O=C(O)C1=C[C@@H]2C[C@@H]2C1; barrier 59.8 ± 0.4 kcal/mol, ΔE = 6.7 ± 0.4 kcal/mol
4. O=C(O)[C@@H]1[C@@H]2C=CC[C@@H]21; barrier 64.0 ± 0.4 kcal/mol, ΔE = 10.6 ± 0.4 kcal/mol
5. C1=C[C@@H]2C[C@@H]2C1.O=C=O; barrier 71.9 ± 0.4 kcal/mol, ΔE = 6.1 ± 0.4 kcal/mol
6. C1=CCC=CC1.O=C=O; barrier 73.0 ± 0.4 kcal/mol, ΔE = -5.6 ± 0.4 kcal/mol
7. O.O=C=C1C=CCC=C1; barrier 73.9 ± 0.4 kcal/mol, ΔE = 29.9 ± 0.4 kcal/mol
8. O=C1O[C@@H]2CC=C[C@H]1C2; barrier 79.3 ± 2.0 kcal/mol, ΔE = -5.7 ± 0.4 kcal/mol